Ring closure (ring of 4), calculated barrier and reaction energy (gas phase, no zero-point energy; ±0.02 eV)

(barrier, reaction energy; eV)
- C=C1O/C(=C\Cl)C(=C)C1(S)Cl → C=C1OC2=C(C[C@H]2Cl)[C@]1(S)Cl: 2.25, 1.01
- C=NC(=C)N(C)C(C)=S → CC(=S)N(C)C1=NCC1: 1.52, -0.09
- C=C(O)C(F)=C=O → O=C1CC(O)=C1F: 0.70, -0.57
- C/C=C/N=C(/C)N → C[C@H]1C=N[C@@]1(C)N: 2.26, 0.62
- CC(=O)N(C#[NH+])CF → CC1=[N+](CF)C(=N)O1: 0.52, 0.36
- NC(N)NC=S → N[C@H]1N[C@H]([S-])[NH2+]1: 1.70, 1.65